Computed reactant, transition state and product (electronic energies, gas phase; ±0.6 kcal/mol)

C=C1C[C@@H](N)[C@H](C)O1 → C=CC(N)CC(C)=O

Start (Å)
C 2.2 1.3 1.0
C 1.1 0.6 0.5
C 0.1 -0.2 1.3
C -1.1 -0.2 0.3
N -1.9 1.0 0.5
C -0.4 -0.2 -1.1
C -0.0 -1.6 -1.5
O 0.8 0.5 -0.8
H 2.8 1.8 0.3
H 2.3 1.3 2.0
H 0.5 -1.2 1.4
H -0.1 0.2 2.2
H -1.7 -1.1 0.4
H -2.6 1.1 -0.2
H -1.3 1.8 0.5
H -0.9 0.3 -1.8
H 0.6 -1.6 -2.4
H 0.5 -2.2 -0.7
H -0.9 -2.2 -1.8

Saddle point (Å), 54.9 kcal/mol above the start
C 2.2 -0.1 0.5
C 1.0 0.7 0.5
C -0.2 0.2 1.3
C -1.3 -0.0 0.2
N -2.2 1.1 0.3
C -0.6 -0.2 -1.1
C 0.3 -1.3 -1.3
O 0.7 1.5 -0.4
H 3.0 0.3 -0.1
H 2.5 -0.7 1.3
H 0.1 -0.7 1.9
H -0.5 1.0 2.0
H -1.8 -1.0 0.5
H -2.9 0.9 -0.4
H -1.7 1.9 0.0
H -0.8 0.5 -1.9
H 0.7 -1.5 -2.3
H 1.3 -0.9 -0.5
H 0.1 -2.2 -0.7

Product (Å), 0.9 kcal/mol from the start
C 2.5 0.9 1.1
C 1.2 0.9 0.4
C 0.2 -0.1 0.9
C -1.1 -0.3 0.1
N -1.8 1.0 0.1
C -0.8 -0.8 -1.3
C -1.2 -1.9 -1.8
O 0.9 1.7 -0.5
H 3.0 1.8 0.9
H 2.4 0.8 2.2
H 0.7 -1.1 1.0
H -0.1 0.1 1.9
H -1.7 -1.0 0.6
H -2.7 0.9 -0.3
H -1.3 1.7 -0.3
H -0.2 -0.1 -1.9
H -1.0 -2.3 -2.8
H 3.1 0.1 0.8
H -1.8 -2.6 -1.2

Changing bonds at start, saddle and product (Å; atoms numbered as listed): C6–O8 1.44, 2.19, 3.10; C7–H18 1.09, 1.29, 5.42; C1–H18 4.20, 1.59, 1.09


C=CN1CNCC=C1C → C=C/N=C(\C)C=C.C=N (retro-[4+2] cycloaddition)

Start (Å)
C -2.5 -1.2 -1.0
C -1.6 -0.2 -0.9
N -0.5 -0.1 -0.1
C -0.3 -1.2 0.9
N 0.6 -0.8 2.0
C 1.9 -0.3 1.5
C 1.7 0.6 0.3
C 0.6 0.8 -0.3
C 0.4 1.8 -1.4
H -2.4 -2.1 -0.4
H -3.4 -1.1 -1.6
H -1.8 0.7 -1.5
H 0.1 -2.0 0.4
H -1.3 -1.4 1.3
H 0.2 -0.0 2.5
H 2.4 0.1 2.3
H 2.4 -1.2 1.1
H 2.5 1.3 0.1
H 1.3 2.4 -1.5
H -0.4 2.5 -1.2
H 0.2 1.4 -2.4

Saddle point (Å), 46.3 kcal/mol above the start
C -2.1 -1.6 -1.4
C -1.2 -0.5 -1.4
N -0.1 -0.4 -0.5
C -0.6 -1.0 1.7
N 0.4 -0.4 2.3
C 1.9 -0.4 1.2
C 1.7 0.7 0.4
C 0.6 0.7 -0.5
C 0.3 1.9 -1.3
H -1.9 -2.4 -0.8
H -2.9 -1.6 -2.1
H -1.4 0.3 -2.0
H -0.5 -2.0 1.4
H -1.6 -0.5 1.6
H 0.2 0.6 2.6
H 2.7 -0.3 2.0
H 1.7 -1.4 0.8
H 2.2 1.7 0.6
H 1.0 2.7 -1.1
H -0.7 2.3 -1.1
H 0.3 1.7 -2.4

Product (Å), 30.5 kcal/mol from the start
C -1.9 -1.6 -1.5
C -1.1 -0.5 -1.5
N -0.0 -0.4 -0.7
C -1.1 -1.1 2.1
N -0.3 -0.8 3.1
C 2.3 -0.2 1.0
C 1.9 0.8 0.2
C 0.7 0.7 -0.7
C 0.4 1.9 -1.5
H -1.6 -2.4 -0.9
H -2.7 -1.7 -2.2
H -1.4 0.4 -2.1
H -1.0 -2.1 1.7
H -1.7 -0.4 1.6
H -0.5 0.2 3.4
H 3.1 -0.1 1.7
H 1.7 -1.2 1.0
H 2.4 1.7 0.2
H 1.1 2.7 -1.3
H -0.6 2.3 -1.3
H 0.4 1.7 -2.6

Bond lengths, start to saddle to product (Å; atoms in order): N3–C4 1.46, 2.34, 3.10; N5–C6 1.46, 1.92, 3.41